[1,3] hydrogen shift, calculated barrier (gas phase, electronic energies; closed-shell steps only; ±2 kJ/mol)

barrier in kJ/mol
CCN1[C@@H](C(=O)S)[C@@]1(C)N → CCN1[C@@H](C(O)=S)[C@@]1(C)N: 137
CC1=NC=C(Cl)NO1 → C=C1NC=C(Cl)NO1: 283
COC(N)/N=C(/C)F → C=C(F)NC(N)OC: 306
C=NC(=O)CCNC → C=N/C(O)=C/CNC: 306
COC(=O)C(O)(O)CC(=O)O → COC(=O)C(O)(O)C=C(O)O: 319
COCC(O)(O)Cc1ccco1 → COCC(O)(O)/C=C1\CC=CO1: 429